Calculated reactions (gas phase, electronic energies; relative to separate molecules; machine-learned potential)

NC/[N:3]=C(\Cl)[SH:4].S=[C:1]=[C:2]1NCS1>>NC[N:3](C(Cl)=[S:4])[C:2]1([CH:1]=S)NCS1
broken S4–H5; formed C1–H5, C2–N3
barrier 14.6 ± 2.2 kcal/mol, ΔE = -36.1 ± 0.9 kcal/mol

O=[CH:1]/C=C1/[C@@H:2]2[C@@H](F)[C@:3]12O>>O=[C:1]=CC1=[CH:2][C@@H](F)[C@H:3]1O
broken C1–H4, C2–C3; formed C3–H4
barrier 30.8 ± 0.6 kcal/mol, ΔE = -26.5 ± 0.6 kcal/mol

O=C/C=[C:1]1/[C@@H:2]2[C@@H:3](F)[C@:4]12O>>O=CC=[C:1]=[CH:2]/[C:4](O)=[CH:3]/F
broken C1–C4, C2–C3
barrier 46.0 ± 0.7 kcal/mol, ΔE = -19.9 ± 0.6 kcal/mol

O=C/C=C1/[C@@H:1]2[C@@H:2](F)[C@:3]12O>>O=C/C=C1/[CH:1]=[C:2](F)[CH:3]1O
broken C1–C3, C2–H4; formed C3–H4
barrier 56.8 ± 0.7 kcal/mol, ΔE = -26.1 ± 0.6 kcal/mol

O[C@@]12/C(=[CH:2]\C=[O:1])[C@@H]1[C@H]2F>>O[C@@]12C(=[C:2]=C[OH:1])[C@@H]1[C@H]2F
broken C2–H3; formed O1–H3
barrier 67.4 ± 0.6 kcal/mol, ΔE = 29.6 ± 0.6 kcal/mol